[2+2] cycloaddition, calculated barrier and reaction energy (gas phase, electronic energies; relative to separate molecules; closed-shell steps only; from a machine-learned potential)

barrier, reaction energy in kcal/mol
C=CO.NCC1=CCC1>>NC[C@@]12CC[C@@H]1[C@H](O)C2  66.0 ± 0.6  -21.8 ± 0.6
C#N.ClC1=CCC1>>Cl[C@@]12C=N[C@@H]1CC2  69.1 ± 2.1  -1.6 ± 0.5
C#C/C=C\OC.O=C=C1N=N1>>CO/C=C\C1=CC(=O)C12N=N2  10.3 ± 0.8  -67.0 ± 0.8
CBC(O)=C=O.NC(=C=O)CO>>CB[C@@]1(O)C(=O)C(=O)[C@@]1(N)CO  18.7 ± 0.9  -22.0 ± 0.8
BO.C1=CCC1>>[BH2-]1[OH+][C@@H]2CC[C@H]12  33.8 ± 0.4  15.0 ± 0.4
C=P(C)(C)C.COC(=O)C1=CCC1>>COC(=O)C12CCC1P(C)(C)(C)C2  23.6 ± 0.9  -13.9 ± 0.9